Calculated reaction path (electronic energies, gas phase; machine-learned potential, ±3 kJ/mol)

C=C(/N=C(/C)CC=O)ON → CC(=C/C=O)/N=C(\C)ON ([1,5] hydrogen shift)

20
reactant, positions in Å
C -1.28 -1.53 -0.20
C 0.03 -1.31 0.00
N 0.85 -0.52 -0.80
C 0.67 0.74 -0.88
C 1.60 1.54 -1.74
C -0.41 1.53 -0.17
C -0.33 1.49 1.33
O 0.61 1.08 1.96
O 0.81 -1.90 0.95
N 0.15 -2.78 1.83
H -1.85 -2.24 0.38
H -1.77 -1.04 -1.02
H 1.05 2.06 -2.52
H 2.34 0.89 -2.19
H 2.10 2.29 -1.13
H -0.36 2.58 -0.47
H -1.41 1.18 -0.46
H -1.22 1.91 1.85
H -0.59 -2.24 2.27
H -0.32 -3.47 1.24

20
transition state, 141 kJ/mol above the reactant
C -1.11 -1.29 -0.29
C 0.27 -1.28 -0.06
N 1.04 -0.47 -0.84
C 0.72 0.78 -0.85
C 1.49 1.69 -1.76
C -0.40 1.36 -0.09
C -0.50 1.28 1.33
O -0.05 0.37 2.02
O 0.96 -1.90 0.87
N 0.22 -2.54 1.91
H -1.77 -1.85 0.35
H -1.38 -1.27 -1.34
H 0.80 2.25 -2.39
H 2.18 1.11 -2.37
H 2.05 2.41 -1.16
H -0.81 2.27 -0.53
H -1.16 0.10 -0.17
H -1.12 2.06 1.80
H -0.22 -1.75 2.38
H -0.51 -3.07 1.44

20
product, -47 kJ/mol relative to the reactant
C -0.85 -1.36 -0.17
C 0.56 -1.00 0.16
N 1.15 0.09 -0.10
C 0.53 1.22 -0.58
C 1.08 1.71 -1.89
C -0.38 1.94 0.11
C -0.92 1.62 1.43
O -0.84 0.55 2.01
O 1.38 -1.95 0.70
N 0.73 -3.00 1.42
H -1.43 -1.52 0.74
H -0.87 -2.27 -0.77
H 0.62 2.64 -2.19
H 0.91 0.96 -2.66
H 2.16 1.84 -1.80
H -0.68 2.90 -0.29
H -1.31 -0.55 -0.72
H -1.43 2.46 1.92
H 0.16 -2.55 2.13
H 0.10 -3.47 0.78

Changing bonds at start, saddle and product (Å; atoms numbered as listed): C6-H17 1.09, 1.47, 2.79; C1-H17 2.73, 1.40, 1.09